Lowest calculated barriers found (gas phase, electronic energies; products apart; machine-learned potential)

reaction, barrier, reaction energy (kJ/mol)
C=C1C(=C)C1(C)CC>>C=C=C1CC1(C)CC,191 ± 9,+4 ± 1
C=C1C(=C)C1(C)CC>>C=C.C=C1C(C)=C1C,257 ± 2,+118 ± 1
N[C@@]([SiH3])(OCO)[C@H](Cl)CBr>>N[C@]1([C@H](Cl)CBr)OCO[SiH2]1.[H][H],177 ± 3,-43 ± 3
N[C@@]([SiH3])(OCO)[C@H](Cl)CBr>>C=O.N[C@](O)([SiH3])[C@H](Cl)CBr,214 ± 3,+66 ± 3
N[C@@]([SiH3])(OCO)[C@H](Cl)CBr>>Br.C=C(Cl)C(N)([SiH3])OCO,276 ± 3,+97 ± 3
N[C@@]([SiH3])(OCO)[C@H](Cl)CBr>>C[C@@H](Cl)[C@@](N)(OCO)[SiH2]Br,313 ± 3,-158 ± 3
CC#CC(O)CC=O>>C=CO.CC#CC=O,163 ± 1,+101 ± 1
CC#CC(O)CC=O>>C=COC(C)=C=CO,200 ± 1,+65 ± 1
CC#CC(O)CC=O>>CC1=C=C(O)CCO1,281 ± 1,+45 ± 1
CC#CC(O)CC=O>>CC#CC=O.CC=O,295 ± 1,+62 ± 1
CC#CC(O)CC=O>>C=C(O)C#CC.C=O,298 ± 1,+108 ± 1
CC#CC(O)CC=O>>CC#CC(O)/C=C\O,305 ± 1,+29 ± 1
CC#CC(O)CC=O>>CC1=CC(O)C=CO1,330 ± 1,-103 ± 1
CC#CC(O)CC=O>>C#CC.O=CCC=O,349 ± 1,+77 ± 1
CC#CC(O)CC=O>>CC1=C=C(O)CC1O,366 ± 2,+91 ± 1
FOC1COC=C1Br>>O=C[C@@]1(Br)O[C@H]1CF,124 ± 3,-251 ± 2
FOC1COC=C1Br>>O=CCO/C=C(\F)Br,153 ± 9,-235 ± 2
FOC1COC=C1Br>>F.O=C1COC=C1Br,175 ± 9,-341 ± 2
FOC1COC=C1Br>>Brc1ccoc1.OF,234 ± 2,+16 ± 2